Calculated reactions, lowest barriers found (electronic energies, gas phase; relative to separate molecules; from a machine-learned potential, ±0.5 kcal/mol)

Reactant: C#N.C1=CCCC1
Product: N=CC1C=CCC1
Barrier: 37.5 kcal/mol
Reaction energy: -9.4 kcal/mol

Reactant: C#N.C1=CCCC1
Product: C=NC1C=CCC1
Barrier: 43.7 kcal/mol
Reaction energy: -2.5 kcal/mol

Reactant: C#N.C1=CCCC1
Product: N#CC1CCCC1
Barrier: 64.0 kcal/mol
Reaction energy: -29.3 kcal/mol

Reactant: C#N.C1=CCCC1
Product: C1=N[C@@H]2CC[C@H]1C2
Barrier: 76.8 kcal/mol
Reaction energy: -17.1 kcal/mol

Reactant: C#N.C1=CCCC1
Product: C=N[C@@H]1[C@@H]2CC[C@@H]21
Barrier: 77.0 kcal/mol
Reaction energy: 26.0 kcal/mol

Reactant: C#N.C1=CCCC1
Product: N=CC1CC=CC1
Barrier: 91.3 kcal/mol
Reaction energy: -9.5 kcal/mol